Easiest reactions found, calculated (gas phase, no zero-point energy; reactants and products apart; closed-shell steps only)

Reactant: C=NOC#CC(C)C
Product: C#N.CC(C)C=C=O
Barrier: 39 ± 2 kJ/mol
Reaction energy: -249 ± 2 kJ/mol

Reactant: C=NOC#CC(C)C
Product: C=NC(=C=O)C(C)C
Barrier: 78 ± 9 kJ/mol
Reaction energy: -247 ± 2 kJ/mol

* * *

Reactant: CCOC(C)CN=S
Product: CC1C[NH+]([S-])C(C)O1
Barrier: 106 ± 9 kJ/mol
Reaction energy: -87 ± 9 kJ/mol

Reactant: CCOC(C)CN=S
Product: C=COCC.C=NS
Barrier: 143 ± 9 kJ/mol
Reaction energy: 38 ± 9 kJ/mol

Reactant: CCOC(C)CN=S
Product: C=NSC(C)OCC
Barrier: 169 ± 9 kJ/mol
Reaction energy: -67 ± 9 kJ/mol

Reactant: CCOC(C)CN=S
Product: CC/[O+]=C(\C)CN[S-]
Barrier: 177 ± 9 kJ/mol
Reaction energy: 52 ± 9 kJ/mol

Reactant: CCOC(C)CN=S
Product: CCOC(C)/C=N/S
Barrier: 216 ± 9 kJ/mol
Reaction energy: -73 ± 9 kJ/mol

Reactant: CCOC(C)CN=S
Product: CCOC(C)/C=N\S
Barrier: 233 ± 9 kJ/mol
Reaction energy: -72 ± 9 kJ/mol

* * *

Reactant: CP1CSNS1.NOc1nc(=O)oo1
Product: CP1CSN(C(=O)/N=C(/ON)OO)S1
Barrier: 146 ± 4 kJ/mol
Reaction energy: -8 ± 4 kJ/mol

Reactant: CP1CSNS1.NOc1nc(=O)oo1
Product: CP1CSN(/C(=N\C(=O)OO)ON)S1
Barrier: 193 ± 4 kJ/mol
Reaction energy: -27 ± 4 kJ/mol

* * *

Reactant: NCOCC1=CC1O
Product: NCOC/C=C/C=O
Barrier: 141 ± 2 kJ/mol
Reaction energy: -164 ± 2 kJ/mol

Reactant: NCOCC1=CC1O
Product: C=C(C=O)COCN
Barrier: 154 ± 2 kJ/mol
Reaction energy: -160 ± 2 kJ/mol

Reactant: NCOCC1=CC1O
Product: C=N.OCC1=CC1O
Barrier: 236 ± 2 kJ/mol
Reaction energy: 78 ± 2 kJ/mol

Reactant: NCOCC1=CC1O
Product: NCOC=C1C=C1.O
Barrier: 269 ± 2 kJ/mol
Reaction energy: 93 ± 2 kJ/mol

* * *

Reactant: C/C(=C\O)C(C)(C)C
Product: CC(C=O)C(C)(C)C
Barrier: 276 ± 1 kJ/mol
Reaction energy: -29 ± 1 kJ/mol

* * *

Reactant: CSC(C)(Cl)C(C)(C)N
Product: C=C(SC)C(C)(C)N.Cl
Barrier: 128 ± 3 kJ/mol
Reaction energy: 74 ± 3 kJ/mol

Reactant: CSC(C)(Cl)C(C)(C)N
Product: CSC(C)(C)C(C)=N.Cl
Barrier: 217 ± 3 kJ/mol
Reaction energy: 39 ± 3 kJ/mol

Reactant: CSC(C)(Cl)C(C)(C)N
Product: CC(C)=N.CSC(C)Cl
Barrier: 295 ± 3 kJ/mol
Reaction energy: 65 ± 3 kJ/mol

Reactant: CSC(C)(Cl)C(C)(C)N
Product: C=C(C)C(C)(Cl)SC.N
Barrier: 308 ± 3 kJ/mol
Reaction energy: 67 ± 3 kJ/mol

Reactant: CSC(C)(Cl)C(C)(C)N
Product: CSCC(Cl)C(C)(C)N
Barrier: 406 ± 9 kJ/mol
Reaction energy: 5 ± 3 kJ/mol

* * *

Reactant: C=C(S)C1=CO1.C=C1CCP1
Product: C=C(S)[C@]12O[C@H]1C[C@@]21CCP1
Barrier: 55 ± 9 kJ/mol
Reaction energy: -291 ± 3 kJ/mol

* * *

Reactant: BS[C@](Cl)(C(=O)N=O)[C@@H](C)Br
Product: C[C@@H](Br)[C@]1(Cl)SBONC1=O
Barrier: 106 ± 9 kJ/mol
Reaction energy: -304 ± 9 kJ/mol

Reactant: BS[C@](Cl)(C(=O)N=O)[C@@H](C)Br
Product: BS/C(Cl)=C(\O)N=O.C=CBr
Barrier: 251 ± 9 kJ/mol
Reaction energy: 102 ± 9 kJ/mol

Reactant: BS[C@](Cl)(C(=O)N=O)[C@@H](C)Br
Product: BSC(Cl)(C=C)C(=O)N=O.Br
Barrier: 253 ± 9 kJ/mol
Reaction energy: 95 ± 9 kJ/mol